Lowest calculated barriers found (gas phase, electronic energies; products apart; closed-shell steps only)

From C[C@]1(C=S)N=CC[C@H]1S

| product | barrier (kJ/mol) | reaction energy (kJ/mol) | kind |
|---|---|---|---|
| CC(=C\S)/N=C\CC=S | 128 ± 3 | +75 ± 3 |  |
| C[C@]12N=CC[C@H]1S[C@@H]2S | 138 ± 3 | -33 ± 3 |  |
| C[C@@]12CSS[C@@H]1CC=N2 | 212 ± 9 | -107 ± 3 |  |
| C[C@]12N=CC[C@H]1S[C@H]2S | 233 ± 3 | -36 ± 3 |  |
| CC1(C=S)C=CC=N1.S | 292 ± 3 | +68 ± 3 | loss of hydrogen sulfide |

From CNCC(C)(F)N(C)N

| product | barrier (kJ/mol) | reaction energy (kJ/mol) | kind |
|---|---|---|---|
| C=NC(C)(F)CNC.N | 303 ± 3 | -33 ± 3 | loss of ammonia |

From CO[C@H]1CN(C)O[C@@H]2[C@H]1N2C

| product | barrier (kJ/mol) | reaction energy (kJ/mol) | kind |
|---|---|---|---|
| CO[C@H]1CN(C)[C@H]1N(C)C=O | 177 ± 9 | -203 ± 3 |  |
| C=NC[C@H](OC)[C@H]1[C@@H](O)N1C | 214 ± 3 | -112 ± 3 |  |
| C=N[C@H]1C[C@@H](OC)CN(C)O1 | 333 ± 9 | -80 ± 3 |  |
| C/N=C1\CC(OC)CN(C)O1 | 404 ± 9 | -93 ± 3 |  |